Isomers by computed energy, eV (electronic energies, gas phase; best shapes found; from a machine-learned potential, ±0.02 eV)

CSC1=CC=CC1  0.00
C#CCC(=C)SC  1.60
C#C[CH-]C(=C)[SH+]C  4.11